Calculated barriers for different R in [R]CC(=O)Cl with cyclopentadiene (addition) (gas phase, no zero-point energy; relative to separate molecules; lowest routes found; machine-learned potential)

R = carboxy: C1=CCC=C1.O=C(O)CC(=O)Cl → O=C(O)[C@H](C(=O)Cl)[C@H]1C=CCC1

barrier, reaction energy (kJ/mol)
R = methoxy, 186 ± 3, -90 ± 3
R = chloromethyl, 201 ± 3, -81 ± 3
R = carbamoyl, 191 ± 4, -90 ± 4
R = ethyl, 204 ± 9, -82 ± 3
R = trifluoromethyl, 188 ± 4, -78 ± 4
R = bromo, 172 ± 3, -92 ± 3
R = H, 207 ± 3, -79 ± 3
R = carboxy, 172 ± 4, -85 ± 4